Computed reactions and their energies (gas phase, no zero-point energy; products apart; closed-shell steps only; from a machine-learned potential, ±0.5 kcal/mol)

Reactions of CC/C=C/P(C)C

| product | reaction energy (kcal/mol) | kind |
|---|---|---|
| C[C@H]1C[C@@H]1P(C)C | 5.2 |  |
| C.C/C=C\C=P\C | 20.9 | loss of methane |